Lowest calculated barriers found (electronic energies, gas phase; relative to separate molecules; from a machine-learned potential)

reaction, reaction energy, barrier (kJ/mol)
CP1C/C1=N/C=S>>C=C1N=CSP1C,-181 ± 2,29 ± 2
CP1C/C1=N/C=S>>CP1CC12N=CS2,-22 ± 2,79 ± 2
CP1C/C1=N/C=S>>C=C(N=C=S)PC,-108 ± 2,116 ± 9
CC1CN1C(=O)F>>C=CC/N=C(\O)F,+27 ± 2,158 ± 2
CC1CN1C(=O)F>>CC1CN=C(F)O1,-28 ± 2,191 ± 2
CC1CN1C(=O)F>>CC/C=N/C(=O)F,-53 ± 2,230 ± 9
CC1CN1C(=O)F>>CC(F)CN=C=O,-65 ± 2,230 ± 2
CC1CN1C(=O)F>>C=CCNC(=O)F,-65 ± 2,244 ± 2
CC1CN1C(=O)F>>CC(C)=NC(=O)F,-76 ± 2,251 ± 9
Nc1noc(=O)o1.S=NOC1CC1>>N=c1oc(=O)on1SNOC1CC1,-17 ± 4,91 ± 4